Easiest reactions found, calculated (gas phase, electronic energies; ±0.7 kcal/mol)

Reactions of CC#CC1=NN(C)/C1=C/C
1. CC#CC(=C=CC)/N=N/C; barrier 35.9 kcal/mol, ΔE = 9.0 kcal/mol  (ring opening)
2. C=C=C=C1N=[N+](C)[C-]1CC; barrier 76.2 kcal/mol, ΔE = 35.0 kcal/mol  ([1,6] hydrogen shift)
3. C=CC1=C(C#CC)NN1C; barrier 90.2 kcal/mol, ΔE = 5.6 kcal/mol  ([1,5] hydrogen shift)